Calculated reactions (electronic energies, gas phase; relative to separate molecules; ±0.5 kcal/mol)

CC[CH:1]=[CH2:2].C[BH2:3]>>CC[CH:1]([CH3:2])[BH:3]C
broken B3–H4; formed C1–B3, C2–H4
barrier -4 kcal/mol

CC[CH:1]=[CH2:2].[CH3:3][BH2:4]>>CC[CH:1]([CH2:2][BH2:4])[CH3:3]
broken C3–B4; formed C1–C3, C2–B4
barrier 15 kcal/mol

CC[CH:1]=[CH2:2].[CH3:3][BH2:4]>>CC[CH:1]([CH2:2][CH3:3])[BH2:4]
broken C3–B4; formed C1–B4, C2–C3
barrier 17 kcal/mol

C=[CH:1]CC.[CH3:2][BH2:3]>>C=[C:1](CC)[BH2:3].[CH4:2]
broken C1–H4, C2–B3; formed C1–B3, H4–C2
barrier 27 kcal/mol